Loss of ketene: 7 computed examples (gas phase, no zero-point energy; products apart; closed-shell steps only)

barrier, reaction energy in kJ/mol
C=C(C(C)C)C(C)C(C)=O>>C/C=C(/C)C(C)C.C=C=O  272 ± 2  125 ± 2
C#COC(CNC)OC>>C=C=O.CN/C=C/OC  129 ± 3  -54 ± 3
O=C[SiH2]CC(=O)Br>>C=C=O.O=C[SiH2]Br  123 ± 2  31 ± 2
C=CC(C)(C(=C)O)C(=O)F>>C/C=C(\C)C(=O)F.C=C=O  181 ± 3  32 ± 3
C=C(O)C(C)OCC>>C=C=O.CCOCC  389 ± 1  82 ± 1
C=C(C(C)C)C(C)C(C)=O>>C=C(CC)C(C)C.C=C=O  374 ± 2  120 ± 2
C=C(O)OC(C)C(C)(F)F>>C=C=O.CC(O)C(C)(F)F  189 ± 3  42 ± 3